Isomers by computed energy, kcal/mol (gas phase, electronic energies; best shapes found)

| isomer | energy |
|---|---|
| C=C(F)C([SiH3])=S | 0.0 |
| FC(=C=S)C[SiH3] | 10.5 ± 0.4 |
| FC1(C=S)C[SiH2]1 | 10.7 ± 0.4 |
| FC1=[C-][SH+][SiH2]C1 | 32.0 ± 0.4 |

| isomer | energy |
|---|---|
| C/C=C1/NCNC1=O | 0.0 |
| CCc1[nH]c[nH+]c1[O-] | 4.6 ± 0.6 |
| C=N/C(=C/C)C(N)=O | 7.8 ± 0.6 |
| C/C=C1/NCN=C1O | 8.5 ± 0.6 |
| C/C=C/NCN=C=O | 11.3 ± 0.6 |
| C/C=C1/[NH2+]CN=C1[O-] | 39.5 ± 0.6 |
| C=[NH+]C(=O)/C([NH-])=C\C | 57.9 ± 2.2 |